Lowest calculated barriers found (gas phase, no zero-point energy; products apart; ±0.6 kcal/mol)

Reactions of C/C=C/C=N\C

| product | reaction energy (kcal/mol) | barrier (kcal/mol) |
|---|---|---|
| C=N/C=C\CC | 1 | 38 |
| CC1C=CN1C | 18 | 57 |
| C=C/C=C/NC | 0 | 96 |


Reactions of CNC1(CC=O)NCO1

| product | reaction energy (kcal/mol) | barrier (kcal/mol) |
|---|---|---|
| C=C(NC)NCOC=O | -23 | 24 |
| C=O.CNC(=N)CC=O | -1 | 26 |
| C=N.CNC(=O)CC=O | -13 | 35 |
| CN1[C@H](O)C[C@@]12NCO2 | 7 | 50 |


Reactions of CC1=NC(N)=C(N)C1(C)C

| product | reaction energy (kcal/mol) | barrier (kcal/mol) |
|---|---|---|
| CC1=C(N)C(N)=NC1(C)C | -11 | 38 |
| CC1=C(C)C(C)(N)C(N)=N1 | -6 | 49 |
| C[C@]12C[C@@]1(C)N=C(N)[C@@H]2N | 8 | 71 |